Calculated relative energies of isomers, kcal/mol (gas phase, electronic energies; best shapes found; ±2 kcal/mol)

| isomer | energy |
|---|---|
| C=C1C/C(=N/S)S[C@]12C[C@H]2S | 0.0 |
| C=C(CSN=C=S)[C@@H]1C[C@H]1S | 5.4 |
| C=C(CC(=S)N=S)[C@@H]1C[C@H]1S | 34.5 |